Computed reactions, easiest found (gas phase, electronic energies; products apart; machine-learned potential)

Reactions of C#CC(C)(N)CCBC
- CBC1=CCCC1(C)N: Ea = 1.84 ± 0.03 eV   ΔE -1.57 ± 0.03 eV
- CC12CCBCC[C-]1[NH2+]2: Ea = 2.93 ± 0.09 eV   ΔE +1.57 ± 0.03 eV
- C#C.CBCCC(C)=N: Ea = 3.06 ± 0.03 eV   ΔE +0.85 ± 0.03 eV  (loss of acetylene)
- C#C/C(C)=C\CBC.N: Ea = 3.34 ± 0.03 eV   ΔE +0.44 ± 0.03 eV  (loss of ammonia)
- C=C1NC1(C)CCBC: Ea = 3.87 ± 0.03 eV   ΔE +0.18 ± 0.03 eV
- CBCCC(N)=C1CC1: Ea = 4.30 ± 0.03 eV   ΔE +0.02 ± 0.03 eV
- C#CC(C)=N.CBCC: Ea = 4.37 ± 0.03 eV   ΔE +0.72 ± 0.03 eV